Computed reactions and barriers (electronic energies, gas phase; relative to separate molecules; machine-learned potential, ±3 kJ/mol)

C=C1CC[PH:1]O1.[SiH3]N1C[C:3]1=[O:2] → C=C1CC[P:1]([O:2][CH:3]2CN2[SiH3])O1 (addition): broken P1–H4; formed P1–O2, H4–C3; barrier 143 kJ/mol, ΔE -143 kJ/mol